[R]C=O with 1-methoxybutadiene ([4+2] cycloaddition): calculated barriers against R (gas phase, electronic energies; relative to separate molecules; lowest routes found)

R = mercapto: C=C/C=C/OC.O=CS → CO[C@H]1C=CC[C@H](S)O1

| R | barrier (kcal/mol) | reaction energy (kcal/mol) |
|---|---|---|
| H | 20.0 ± 0.3 | -34.4 ± 0.3 |
| 2-oxopropyl | 22.2 ± 0.5 | -31.2 ± 0.5 |
| methoxy | 34.9 ± 0.4 | -14.5 ± 0.4 |
| mercapto | 25.4 ± 0.6 | -21.7 ± 0.6 |
| fluoromethyl | 18.5 ± 0.7 | -31.6 ± 0.7 |
| dimethylphosphino | 21.8 ± 0.8 | -29.6 ± 0.8 |